Computed reactant, transition state and product (gas phase, no zero-point energy; from a machine-learned potential, ±0.6 kcal/mol)

C/C(=C\C(C)Cl)ON → C=C/C=C(\C)ON.Cl (loss of hydrogen chloride)

Reactant (Å):
C 2.07 -0.55 0.30
C 0.93 -0.06 -0.52
C -0.31 0.24 -0.11
C -0.76 0.09 1.30
C -2.21 -0.34 1.40
Cl -0.58 1.67 2.19
O 1.36 0.06 -1.82
N 0.33 0.49 -2.72
H 1.86 -0.46 1.37
H 2.29 -1.59 0.07
H 2.95 0.04 0.07
H -1.02 0.62 -0.82
H -0.13 -0.59 1.86
H -2.33 -1.31 0.92
H -2.53 -0.40 2.43
H -2.85 0.38 0.88
H 0.63 1.43 -2.98
H 0.50 -0.10 -3.53

Transition state (Å), 38 kcal/mol above it:
C 1.92 -0.26 0.37
C 0.87 0.06 -0.62
C -0.46 -0.24 -0.49
C -0.88 -0.95 0.64
C -2.15 -0.81 1.25
Cl -0.31 1.00 2.86
O 1.37 0.79 -1.61
N 0.39 1.20 -2.59
H 1.66 0.26 1.31
H 1.95 -1.33 0.59
H 2.89 0.06 0.01
H -1.18 0.20 -1.16
H -0.14 -1.48 1.21
H -2.46 -1.60 1.92
H -1.65 0.02 2.01
H -2.93 -0.34 0.68
H 0.51 2.21 -2.61
H 0.80 0.85 -3.46

Product (Å), at +13 kcal/mol:
C 2.06 -0.49 0.28
C 0.92 0.05 -0.51
C -0.38 -0.24 -0.38
C -0.92 -1.16 0.61
C -2.24 -1.33 0.81
Cl -1.19 1.70 2.73
O 1.43 0.94 -1.41
N 0.42 1.57 -2.22
H 2.54 0.31 0.84
H 1.74 -1.26 0.98
H 2.81 -0.92 -0.39
H -1.08 0.27 -1.02
H -0.23 -1.72 1.22
H -2.60 -2.02 1.55
H -1.42 0.64 2.04
H -2.97 -0.80 0.22
H 0.45 2.54 -1.91
H 0.84 1.55 -3.14

Bond lengths, start to saddle to product (Å; atoms in order): C4–Cl6 1.83, 3.00, 3.57; C5–H15 1.09, 1.23, 2.46; Cl6–H15 2.86, 1.86, 1.29


CC(=O)C(C)(N)N → CC(=N)C(C)=O.N (loss of ammonia)

Reactant (Å):
C -0.29 -1.84 -0.98
C -0.36 -1.07 0.31
O -0.55 -1.61 1.37
C -0.12 0.45 0.26
C 1.39 0.66 0.33
N -0.84 1.03 1.38
N -0.59 0.97 -1.02
H -0.22 -2.90 -0.76
H 0.55 -1.50 -1.59
H -1.19 -1.64 -1.56
H 1.60 1.73 0.32
H 1.78 0.24 1.25
H 1.90 0.20 -0.52
H -0.41 1.90 1.67
H -0.81 0.38 2.16
H -1.60 1.10 -0.96
H -0.20 1.89 -1.17

Transition state (Å), 53 kcal/mol above it:
C 0.10 -1.94 -0.88
C -0.34 -1.08 0.28
O -0.90 -1.55 1.25
C -0.14 0.43 0.12
C 1.32 0.84 0.14
N -0.92 1.06 1.27
N -0.98 0.90 -0.94
H 0.21 -2.97 -0.54
H 1.02 -1.58 -1.33
H -0.68 -1.88 -1.64
H 1.38 1.93 0.11
H 1.84 0.47 1.02
H 1.82 0.46 -0.75
H -0.39 1.73 1.82
H -1.34 0.34 1.87
H -1.51 1.47 0.35
H -0.44 1.38 -1.65

Product (Å), at +7 kcal/mol:
C -0.84 -2.04 -1.10
C -0.02 -1.04 -0.34
O 0.28 -1.19 0.83
C 0.43 0.20 -1.07
C 1.23 1.20 -0.29
N -0.63 1.19 2.70
N 0.08 0.30 -2.30
H -1.10 -2.86 -0.43
H -0.28 -2.40 -1.96
H -1.74 -1.57 -1.49
H 1.57 2.00 -0.94
H 0.62 1.61 0.52
H 2.08 0.71 0.17
H -0.25 1.42 3.61
H -0.21 0.31 2.43
H -1.61 1.01 2.84
H 0.43 1.16 -2.70

Bond lengths, start to saddle to product (Å; atoms in order): C4–N6 1.45, 1.53, 4.04; N7–H16 1.01, 1.51, 5.46; N6–H16 2.47, 1.17, 1.01


C=CC(CCl)C(C)C → C=CC(=C)C(C)C.Cl (loss of hydrogen chloride)

Reactant (Å):
C -1.99 -1.88 0.29
C -0.86 -1.30 0.71
C 0.12 -0.60 -0.19
C 1.40 -1.43 -0.21
Cl 2.32 -1.28 -1.74
C 0.34 0.85 0.30
C 1.38 1.61 -0.52
C -0.97 1.62 0.29
H -2.27 -1.86 -0.75
H -2.65 -2.38 0.98
H -0.61 -1.33 1.76
H -0.29 -0.57 -1.20
H 1.17 -2.49 -0.12
H 2.08 -1.15 0.59
H 0.70 0.79 1.33
H 2.37 1.15 -0.47
H 1.47 2.63 -0.15
H 1.09 1.65 -1.57
H -1.38 1.67 -0.72
H -1.72 1.16 0.93
H -0.81 2.64 0.64

Transition state (Å), 56 kcal/mol above it:
C -1.66 -2.21 0.17
C -0.94 -1.31 0.83
C 0.20 -0.55 0.22
C 1.24 -1.28 -0.38
Cl 0.57 -1.20 -2.78
C 0.35 0.91 0.62
C 1.54 1.59 -0.05
C -0.93 1.67 0.32
H -1.48 -2.43 -0.87
H -2.46 -2.74 0.67
H -1.16 -1.07 1.86
H 0.02 -0.58 -1.00
H 1.17 -2.35 -0.46
H 2.14 -0.80 -0.71
H 0.51 0.92 1.70
H 2.49 1.16 0.27
H 1.56 2.64 0.21
H 1.47 1.51 -1.14
H -1.11 1.69 -0.76
H -1.80 1.21 0.79
H -0.86 2.70 0.67

Product (Å), at +9 kcal/mol:
C -1.52 -2.28 0.38
C -0.85 -1.29 0.98
C 0.31 -0.59 0.40
C 1.24 -1.26 -0.31
Cl -0.67 -0.54 -3.21
C 0.39 0.89 0.69
C 1.66 1.56 0.19
C -0.85 1.61 0.14
H -1.25 -2.63 -0.61
H -2.36 -2.76 0.87
H -1.19 -0.94 1.95
H -0.12 -0.72 -2.06
H 1.17 -2.33 -0.43
H 2.09 -0.76 -0.74
H 0.36 0.98 1.79
H 2.55 1.09 0.60
H 1.66 2.61 0.47
H 1.71 1.50 -0.90
H -0.85 1.56 -0.95
H -1.77 1.15 0.50
H -0.84 2.65 0.44

Bond lengths, start to saddle to product (Å; atoms in order): C3–H12 1.09, 1.23, 2.51; C4–Cl5 1.79, 2.49, 3.55; Cl5–H12 2.76, 1.97, 1.29